Isomers, calculated energies in kcal/mol (gas phase, no zero-point energy; best shapes found; from a machine-learned potential, ±0.6 kcal/mol)

CNC1=C=C(C)SN1  0
CN=C=C=C(C)SN  7
CN=C=C/C(C)=[S+]\[NH-]  11
C=C(C#CNC)SN  14
C=N[C]/C=C(\C)SN  18

---

N#CC1C(=O)OC(=O)C1=[N+]([O-])[O-]  0
N#CC1=C(N([O-])O)C(=O)OC1=O  6
O=C1OC(=O)C2(C=N2)C1=[N+]([O-])[O-]  40

---

O=P(O)(O)OC(Br)CO  0
OP1(O)(O)OCC(Br)O1  5
O=P([O-])(O)[OH+]C(Br)CO  30

---

CC1(CBr)C=CCS1  0
CCC1(Br)C=CCS1  0
C[C@]12SCC[C@H]1[C@@H]2Br  11
C/C(=C/C=C\S)CBr  15